Computed reactions, easiest found (gas phase, electronic energies; reactants and products apart; closed-shell steps only; machine-learned potential)

reaction, barrier, reaction energy (eV)
C=CC1=C=NCC1(C)CC>>CCC1(C)CN=C2CC=C21  0.42 ± 0.09  -1.46 ± 0.09
CC(=O)[SH+]CC1CC1>>CC[CH+]CSC(C)=O  0.80 ± 0.02  0.15 ± 0.02
CC(=O)[SH+]CC1CC1>>C/C(O)=[S+]\CC1CC1  1.39 ± 0.02  -0.43 ± 0.02
CC(=O)[SH+]CC1CC1>>C=C(O)[SH+]CC1CC1  3.47 ± 0.03  0.50 ± 0.02
C=C1N(C#CO)C1(Cl)CC>>C=C(N=C=CO)/C(Cl)=C\C  0.90 ± 0.03  -1.60 ± 0.03
C=C1N(C#CO)C1(Cl)CC>>C#CC(Cl)(CC)N=C=CO  1.47 ± 0.03  -0.88 ± 0.03
C=C1N(C#CO)C1(Cl)CC>>C=C(Cl)/C(CC)=N\C#CO  1.78 ± 0.09  -1.24 ± 0.03
C=C1N(C#CO)C1(Cl)CC>>CCC1(Cl)C2=[N+]1[C-]=C(O)C2  1.88 ± 0.03  0.98 ± 0.03
C=C1N(C#CO)C1(Cl)CC>>C=C1C(O)=C=NC1(Cl)CC  1.96 ± 0.09  -0.75 ± 0.09
C=C1N(C#CO)C1(Cl)CC>>CC[C@@]1(Cl)N2C(=C=O)[C@]21C  2.16 ± 0.03  -0.90 ± 0.03
CS/C=C(/C)NNCO>>CSCC(C)=N.N=CO  2.11 ± 0.04  -0.77 ± 0.03
CS/C=C(/C)NNCO>>CSC/C(C)=N/NCO  2.56 ± 0.03  -0.23 ± 0.03
CS/C=C(/C)NNCO>>C.C/C(C=S)=N\NCO  2.66 ± 0.03  0.22 ± 0.03
CS/C=C(/C)NNCO>>C=O.CS/C=C(/C)NN  3.68 ± 0.03  0.93 ± 0.03
CC[C@@]1(N)C[C@]1(C)O>>CC[C-]([NH3+])CC(C)=O  1.75 ± 0.02  1.58 ± 0.03
CC[C@@]1(N)C[C@]1(C)O>>CCC(=N)C(C)(C)O  2.25 ± 0.02  -0.69 ± 0.02
CC[C@@]1(N)C[C@]1(C)O>>CCC(C)(N)C(C)=O  2.93 ± 0.09  -0.85 ± 0.02
CC[C@@]1(N)C[C@]1(C)O>>C/C=C1/CC1(C)O.N  3.47 ± 0.02  1.25 ± 0.02
CC[C@@]1(N)C[C@]1(C)O>>C=C1CC1(N)CC.O  3.50 ± 0.02  1.20 ± 0.02
CC[C@@]1(N)C[C@]1(C)O>>CCC1(N)C=C1C.O  3.59 ± 0.02  1.57 ± 0.02
CN(C)[C@@H]1CC[C@H](Cl)C1=O>>C=NC.OC1=CCCC1Cl  2.42 ± 0.03  0.93 ± 0.03
CN(C)[C@@H]1CC[C@H](Cl)C1=O>>CN(C)C1CC=CC1=O.Cl  2.71 ± 0.03  0.51 ± 0.03
CN(C)[C@@H]1CC[C@H](Cl)C1=O>>CN(C)[C@@H]1CC[C@@H]1Cl.[C-]#[O+]  3.54 ± 0.03  0.95 ± 0.03
CN(C)[C@@H]1CC[C@H](Cl)C1=O>>CN(C)CCCC(Cl)=C=O  3.78 ± 0.03  1.13 ± 0.03
CN(C)[C@@H]1CC[C@H](Cl)C1=O>>C=CC(Cl)/C(O)=C\N(C)C  3.84 ± 0.09  1.17 ± 0.03
CN(C)[C@@H]1CC[C@H](Cl)C1=O>>CN(C)[C@@H]1C[C@@H]2[C@H](Cl)[C@@]21O  4.18 ± 0.09  1.73 ± 0.03
C1C[SiH2]CO1.C=C1NC(C)N1>>C[C@H]1N[C@H](C[Si@@H]2CCOC2)N1  2.15 ± 0.04  -1.14 ± 0.03
C#CC1=CC1O.CC(Cl)=C(O)O>>C#C[C@@H]1[C@H](O)[C@H]1[C@@](C)(Cl)C(=O)O  0.57 ± 0.04  -2.84 ± 0.04
C#CC1=CC1O.CC(Cl)=C(O)O>>C[C@@](Cl)(/C=C/C1=C[C@H]1O)C(=O)O  1.03 ± 0.04  -2.57 ± 0.04
C#CC1=CC1O.CC(Cl)=C(O)O>>C/C(Cl)=C(\O)O/C=C/C1=CC1O  2.41 ± 0.04  -1.13 ± 0.04